Easiest reactions found, calculated (gas phase, electronic energies; reactants and products apart; closed-shell steps only; machine-learned potential)

From NNC(O)(Cl)Cl.O=C=CC1OO1
* O=C(CC1OO1)NNC(O)(Cl)Cl, barrier 44.4 ± 0.8 kcal/mol; ΔE = -36.9 ± 0.8 kcal/mol

From CC(=O)CC(=O)O.O=[O+][O-]
* CC(=O)C(OOO)C(=O)O, barrier 26.9 ± 2.0 kcal/mol; ΔE = -39.8 ± 0.4 kcal/mol
* O=C(O)CC(=O)COOO, barrier 28.8 ± 2.0 kcal/mol; ΔE = -39.8 ± 0.4 kcal/mol

From CSCC1=COCC1
* C/C=C(\C=O)CSC, barrier 71.1 ± 0.6 kcal/mol; ΔE = -0.6 ± 0.6 kcal/mol
* CSCC1=C[OH+]C[CH-]1, barrier 85.0 ± 0.6 kcal/mol; ΔE = 76.2 ± 0.6 kcal/mol

From CC1=NS1.CS/C(O)=N\N
* CS[C@](O)(N=N)N1S[C@H]1C, barrier 37.6 ± 0.8 kcal/mol; ΔE = -12.0 ± 0.7 kcal/mol

From C=CC(C)(F)C(=O)CC
* C=CC(=C)C(=O)CC.F, barrier 63.5 ± 0.6 kcal/mol; ΔE = 15.9 ± 0.6 kcal/mol
* C/C=C1\OCCC1(C)F, barrier 70.3 ± 2.1 kcal/mol; ΔE = -0.5 ± 0.6 kcal/mol
* C/C=C(/C)F.CC=C=O, barrier 71.2 ± 0.7 kcal/mol; ΔE = 26.8 ± 0.6 kcal/mol
* C=CC(C)(F)/C(O)=C/C, barrier 75.5 ± 0.6 kcal/mol; ΔE = 10.7 ± 0.6 kcal/mol
* C=C.C=CC(C)(F)C=O, barrier 82.8 ± 0.6 kcal/mol; ΔE = 33.9 ± 0.6 kcal/mol
* C=CC(=C)F.CCC=O, barrier 88.3 ± 0.7 kcal/mol; ΔE = 27.7 ± 0.6 kcal/mol
* C[C@H]1CCC(=O)[C@@]1(C)F, barrier 95.7 ± 0.7 kcal/mol; ΔE = -16.8 ± 0.6 kcal/mol

From CS.O=C(O)CBr
* CSC(O)(O)CBr, barrier 39.4 ± 0.5 kcal/mol; ΔE = -1.2 ± 0.5 kcal/mol
* CSC(=O)CBr.O, barrier 42.3 ± 0.5 kcal/mol; ΔE = 0.3 ± 0.5 kcal/mol
* Br.CSC(=O)CO, barrier 66.3 ± 0.6 kcal/mol; ΔE = 5.6 ± 0.5 kcal/mol
* COC(O)(S)CBr, barrier 81.5 ± 0.5 kcal/mol; ΔE = 9.2 ± 0.5 kcal/mol
* CSOC(O)CBr, barrier 97.3 ± 0.5 kcal/mol; ΔE = 16.9 ± 0.5 kcal/mol

From CSC1(P)CS1.N[C@H]1C2=C[C@@H]21
* CS[C@]1(P[C@@H]2C=C[C@H]2N)CS1, barrier 8.7 ± 0.8 kcal/mol; ΔE = -71.6 ± 0.8 kcal/mol

From O=C(O)Cc1ccncc1.c1cc[nH]c1
* O=C(O)CC1=C[C@H]2N=C[C@@H]1[C@H]1C=CN[C@H]12, barrier 39.1 ± 1.1 kcal/mol; ΔE = 14.8 ± 1.1 kcal/mol
* O=C(O)C[C@]12C=CN=C[C@H]1[C@@H]1C=C[C@H]2N1, barrier 40.3 ± 1.1 kcal/mol; ΔE = 27.0 ± 1.1 kcal/mol
* O=C(O)CC1=C[C@H]2N=C[C@@H]1[C@@H]1NC=C[C@@H]12, barrier 42.0 ± 1.1 kcal/mol; ΔE = 16.0 ± 1.1 kcal/mol
* OC(O)(Cc1ccncc1)n1cccc1, barrier 52.8 ± 1.1 kcal/mol; ΔE = -0.5 ± 1.1 kcal/mol